Calculated start, saddle point and product (electronic energies, gas phase; ±3 kJ/mol)

CC1(C)C=NCP(=[OH+])=C1[S-] → CC1(C)C([S-])=P2=[O+]C1NC2

Start (Å)
C 1.78 -0.44 0.34
C 0.40 0.22 0.46
C 0.49 1.39 1.44
C 0.03 0.82 -0.89
N -1.00 0.67 -1.61
C -2.07 -0.25 -1.19
P -1.45 -1.82 -0.42
O -0.27 -2.18 -1.51
C -0.60 -0.83 0.88
S -1.12 -1.05 2.40
H 1.77 -1.30 -0.33
H 2.10 -0.78 1.33
H 2.51 0.29 -0.02
H 1.20 2.13 1.06
H 0.85 1.04 2.41
H -0.47 1.86 1.59
H 0.78 1.52 -1.27
H -2.66 -0.50 -2.07
H -2.73 0.25 -0.48
H 0.07 -1.42 -1.99

Saddle point (Å), 168 kJ/mol above the start
C 1.95 -0.02 0.78
C 0.48 0.21 0.42
C -0.04 1.42 1.20
C 0.39 0.32 -1.07
N -0.70 0.11 -1.72
C -1.95 -0.20 -1.02
P -1.46 -1.98 -0.54
O -0.64 -2.24 -1.85
C -0.34 -1.09 0.75
S -0.39 -1.63 2.28
H 2.36 -0.88 0.26
H 2.04 -0.18 1.85
H 2.54 0.86 0.51
H 0.59 2.29 0.99
H 0.01 1.20 2.26
H -1.07 1.68 0.95
H 1.30 0.28 -1.65
H -2.76 -0.18 -1.75
H -2.15 0.47 -0.19
H -0.56 -0.81 -2.36

Product (Å), -42 kJ/mol from the start
C 1.91 -0.55 0.71
C 0.51 0.01 0.42
C 0.38 1.41 0.99
C 0.23 -0.06 -1.09
N -1.02 0.59 -1.43
C -2.11 -0.28 -0.95
P -1.23 -1.87 -0.43
O 0.07 -1.47 -1.37
C -0.52 -0.95 1.00
S -0.96 -1.10 2.55
H 2.04 -1.54 0.28
H 2.06 -0.61 1.78
H 2.67 0.12 0.29
H 1.10 2.08 0.51
H 0.58 1.40 2.06
H -0.62 1.81 0.82
H 1.05 0.33 -1.70
H -2.82 -0.48 -1.75
H -2.64 0.15 -0.11
H -1.07 0.65 -2.44

Bond lengths, start to saddle to product (Å; atoms in order): O8–H20 0.96, 1.52, 2.63; C4–O8 3.08, 2.86, 1.45; N5–H20 2.38, 1.13, 1.01